Substituent effects on [R]C1C=CNC=C1 (hydrogen shift), computed (gas phase, no zero-point energy; closed-shell steps only; lowest routes found; ±3 kJ/mol)

R = dihydroxyboryl: OB(O)C1C=CNC=C1 → O[B-](O)=C1C=C[NH2+]C=C1

R,barrier relative to R = H / kJ/mol,reaction energy / kJ/mol
formyl,-31,138
dihydroxyboryl,-23,146
trimethylsilyl,-8,179
H,0,191
dimethylphosphino,1,185
4-aminophenyl,2,184
4-chlorophenyl,3,178
difluoromethyl,3,190
hydroxymethyl,7,196
ethyl,9,200
tert-butyl,10,207
carboxymethyl,12,198
methylthio,15,200
amino,19,212
(R = H: 240 kJ/mol)